Loss of chloride, calculated reaction energy (gas phase, no zero-point energy; relative to separate molecules; products in contact; closed-shell steps only; machine-learned potential, ±0.6 kcal/mol)

(reaction energy; kcal/mol)
C=C(C)N(C)C.CPC(O)(F)Cl | CC(C)=[N+](C)C.CPC(=O)F.[Cl-] | -23.8
CSC(Cl)NCO | C[SH+]/C=N/CO.[Cl-] | 41.3
N[C@]12NO[C@H]1[C@H]2Cl | [Cl-].[NH2+]=c1cco[nH]1 | -46.5
OO[C@]1(Br)[C@@H](S)CN1Cl | OO/C(Br)=[N+]1\CC1S.[Cl-] | 7.4
CC1=C(Cl)C(C)NC(=S)N1C | Cc1cc(C)[n+](C)c(=S)[nH]1.[Cl-] | 11.5